Calculated reactions (gas phase, no zero-point energy; relative to separate molecules; ±3 kJ/mol)

CC(C=[CH2:4])=[CH2:3].COC(=O)/[CH:1]=[CH:2]\C(C)=O → COC(=O)[C@H:1]1[C@@H:2](C(C)=O)[CH2:4]C=C(C)[CH2:3]1 ([4+2] cycloaddition): formed C1–C3, C2–C4; activation energy 78 kJ/mol

C=CC(=[CH2:3])[CH3:4].COC(=O)/[CH:1]=[CH:2]\C(C)=O → C=CC([CH2:3][CH:2](C(C)=O)[CH2:1]C(=O)OC)=[CH2:4] (addition): broken C4–H5; formed C1–H5, C2–C3; activation energy 145 kJ/mol

---

C[OH:3].N#CCC(C=[CH2:1])=[O:2] → C[O:3][CH2:1]/C=C(/CC#N)[OH:2] (addition): broken O3–H4; formed C1–O3, O2–H4; activation energy 90 kJ/mol

C=C[C:1](CC#N)=[O:2].C[OH:3] → C=C[C:1](CC#N)([OH:2])[O:3]C (addition): broken O3–H4; formed C1–O3, O2–H4; activation energy 127 kJ/mol

---

C(=C/[SH:2])/C(CC1CCC1)=[O:1] → C(/C=C(/CC1CCC1)[OH:1])=[S:2] ([1,5] hydrogen shift): broken S2–H3; formed O1–H3; activation energy 22 kJ/mol

---

CC1=C=[N:1][NH:2]C(C)=C1 → CC(/C=C(/C)C#[N:1])=[NH:2] (ring opening): broken N1–N2; activation energy 10 kJ/mol

---

NC1([OH:3])COC1.SCCC[C:2]#[CH:1] → NC1([O:3][C:2](CCCS)=[CH2:1])COC1 (addition): broken O3–H4; formed C1–H4, C2–O3; activation energy 223 kJ/mol

---

C[CH:1](/N=N\C(Br)=[CH:3]\NN)[OH:2] → C/[CH:1]=N/N=C(/Br)[CH:3](NN)[OH:2] ([1,5] shift of a group): broken C1–O2; formed O2–C3; activation energy 147 kJ/mol